Computed reactions and their energies (gas phase, electronic energies; reactants and products apart; closed-shell steps only; ±3 kJ/mol)

# CN.NC(=O)c1ccc[nH]1
  CNC(N)=O.c1cc[nH]c1   reaction energy -7 kJ/mol
  CNC1(C(N)=O)CC=CN1   reaction energy 23 kJ/mol  (addition)

# C=[O+][O-].CP(C)c1ccc[nH]1
  CP(C)[C@]12NC=C[C@H]1COO2   reaction energy -189 kJ/mol  ([3+2] cycloaddition)
  CP(C)C1=C[C@H]2COO[C@H]2N1   reaction energy -196 kJ/mol  ([3+2] cycloaddition)
  CP(C)C1=C[C@H]2OOC[C@H]2N1   reaction energy -180 kJ/mol  ([3+2] cycloaddition)
  CP(C)[C@]12COO[C@H]1C=CN2   reaction energy -173 kJ/mol  ([3+2] cycloaddition)
  CP(C)c1cccn1COO   reaction energy -218 kJ/mol  (addition)
  CP(C)C1=[NH+][CH-][C@H]2COO[C@@H]12   reaction energy -75 kJ/mol  ([3+2] cycloaddition)
  CP(CCOO)c1ccc[nH]1   reaction energy -225 kJ/mol  (addition)

# COC(=O)CSC(=O)CCCO
  COC(=O)CS.O=C1CCCO1   reaction energy 20 kJ/mol
  COC(=O)CSC1(O)CCCO1   reaction energy 16 kJ/mol
  COC(=O)CS/C(O)=C\CCO   reaction energy 75 kJ/mol  ([1,3] hydrogen shift)
  C=O.CCC(=O)SCC(=O)OC   reaction energy 84 kJ/mol  (loss of formaldehyde)

# CN/C=C/CC(C)N
  C=CCNC.CC=N   reaction energy 106 kJ/mol
  CN[C@H]1CC[C@H](C)N1   reaction energy -41 kJ/mol
  C[NH2+]/C=[C-]/CC(C)N   reaction energy 272 kJ/mol  ([1,3] hydrogen shift)
  C=CC/C=C/NC.N   reaction energy 75 kJ/mol  (loss of ammonia)
  C/C=C/NC.CC=N   reaction energy 83 kJ/mol

# C/C=N/C(O)/N=C/F
  CC=N.O=C/N=C/F   reaction energy 58 kJ/mol
  C/C=N/C=O.N=CF   reaction energy 35 kJ/mol
  CC/N=C/O.N#CF   reaction energy 97 kJ/mol
  CC/N=C\O.N#CF   reaction energy 112 kJ/mol
  CC(O)/N=C/N=C/F   reaction energy 2 kJ/mol  ([1,3] shift of a group)
  C=CNC(O)/N=C/F   reaction energy 13 kJ/mol  ([1,3] hydrogen shift)

# C=C(C)C(=C)C#CCCCC
  C=C=CC(=C)C(=C)C.C=CC   reaction energy 116 kJ/mol  (loss of propene)